Calculated reaction energies (gas phase, electronic energies; reactants and products apart; closed-shell steps only; ±0.6 kcal/mol)

Reactant: C/N=C1\C=NSC1C
Product: C/N=C1\CN=[S+][C-]1C
Reaction energy: 21 kcal/mol

Reactant: C/N=C1\C=NSC1C
Product: C/N=C1\[C]NSC1C
Reaction energy: 36 kcal/mol


Reactant: C=C(C)[C@H](F)[C@](C)(N)OC
Product: C=C(C)C(F)C(C)=N.CO
Reaction energy: 15 kcal/mol


Reactant: CC(C)(C)C#CCC#N
Product: CC(C)(C)C#CC1C=N1
Reaction energy: 41 kcal/mol

Reactant: CC(C)(C)C#CCC#N
Product: C#CCC#N.C=C(C)C
Reaction energy: 28 kcal/mol


Reactant: O=C=C1CCC(S)=N1
Product: O=C=C1CCC(=S)N1
Reaction energy: -4 kcal/mol

Reactant: O=C=C1CCC(S)=N1
Product: O=C=C1CCC2SN12
Reaction energy: 22 kcal/mol

Reactant: O=C=C1CCC(S)=N1
Product: O=CC1=NC(S)=CC1
Reaction energy: -6 kcal/mol

Reactant: O=C=C1CCC(S)=N1
Product: SC1=CCC=N1.[C-]#[O+]
Reaction energy: -2 kcal/mol

Reactant: O=C=C1CCC(S)=N1
Product: CCC(=C=O)N=C=S
Reaction energy: 1 kcal/mol


Reactant: C[C@H]1C[C@@H](N)O1
Product: C=CC.NC=O
Reaction energy: -3 kcal/mol


Reactant: CC(Br)CS.CCC(=O)[SiH3]
Product: CC[C@](O)([SiH3])SC[C@H](C)Br
Reaction energy: -14 kcal/mol

Reactant: CC(Br)CS.CCC(=O)[SiH3]
Product: CC(Br)CS[SiH3].CCC=O
Reaction energy: -18 kcal/mol

Reactant: CC(Br)CS.CCC(=O)[SiH3]
Product: CC.CC(Br)CSC(=O)[SiH3]
Reaction energy: -10 kcal/mol

Reactant: CC(Br)CS.CCC(=O)[SiH3]
Product: CCC(=O)[SiH2]C(C)(Br)CS.[H][H]
Reaction energy: 5 kcal/mol

Reactant: CC(Br)CS.CCC(=O)[SiH3]
Product: CC.CC(Br)(CS)C(=O)[SiH3]
Reaction energy: -1 kcal/mol


Reactant: C=CN.O=C1N=C1S
Product: CC(N)SC1=NC1=O
Reaction energy: -27 kcal/mol


Reactant: CCC(O)[SiH2]C
Product: CCC[SiH](C)O
Reaction energy: -47 kcal/mol

Reactant: CCC(O)[SiH2]C
Product: C.CCC1O[SiH2]1
Reaction energy: 15 kcal/mol

Reactant: CCC(O)[SiH2]C
Product: C/C=C\[SiH2]C.O
Reaction energy: 7 kcal/mol

Reactant: CCC(O)[SiH2]C
Product: CC/C=[SiH]\C.O
Reaction energy: 27 kcal/mol

Reactant: CCC(O)[SiH2]C
Product: CC.C[SiH2]C=O
Reaction energy: 17 kcal/mol